Easiest reactions found, calculated (gas phase, no zero-point energy; machine-learned potential, ±2 kcal/mol)

reaction, barrier, reaction energy (kcal/mol)
C[C@@H]1C[C@H]1C(=S)N=S>>C[C@H]1SC2=NSC[C@@H]21,32,-35
C[C@@H]1C[C@H]1C(=S)N=S>>C[C@@H]1C[C@@]12S/C2=N/S,41,3
C[C@@H]1C[C@H]1C(=S)N=S>>C=CC/C=C(/S)N=S,45,-2